Loss of ethylene: 9 computed examples (gas phase, electronic energies; products apart; closed-shell steps only; machine-learned potential)

barrier, reaction energy in kcal/mol
C=CC(C)(N)C(=C)OCC → C=C.C=C(OCC)C(C)=N: 108.3 ± 0.7, 18.0 ± 0.7
C=COCc1cccs1 → C=C.O=Cc1cccs1: 71.1 ± 0.6, 4.1 ± 0.7
C=C=C(NCC)OC#N → C=C.C=CC(=N)OC#N: 48.2 ± 0.7, -5.7 ± 0.6
C=COCCCl → C=C.O=CCCl: 76.3 ± 2.1, 12.2 ± 0.4
CCC1(F)CC=C1C → C=C.CC1=C(F)CC1: 63.1 ± 0.6, 29.6 ± 0.6
CCCC(C)(O)CCBr → C=C.CC(C)(O)CCBr: 95.7 ± 2.1, 24.7 ± 0.6
C#C[C@H](CC)C[C@@H](N)NC → C=C.C=C=CCC(N)NC: 61.5 ± 0.7, 26.1 ± 0.7
C=COCBr → C=C.O=CBr: 79.2 ± 0.4, 4.4 ± 0.4
CC[C@H]1C[C@H](C(C)=O)N=C1N → C=C.CC(=O)C1CC=C(N)N1: 65.8 ± 0.8, 40.0 ± 0.8